Calculated reactions, lowest barriers found (gas phase, no zero-point energy; reactants and products apart; closed-shell steps only; from a machine-learned potential)

C=C(OC(Cl)Br)C(Br)=C(C)C

| product | barrier (kJ/mol) | reaction energy (kJ/mol) | kind |
|---|---|---|---|
| C=C(C)/C(Br)=C(\C)OC(Cl)Br | 173 ± 3 | +7 ± 3 | [1,5] hydrogen shift |
| CC1(C)CC(OC(Cl)Br)=C1Br | 181 ± 3 | +18 ± 3 | ring closure (ring of 4) |
| C=C=C(Br)C(C)(C)Br.O=CCl | 191 ± 3 | +53 ± 3 |  |
| C=C=C(Br)C(C)C.O=C(Cl)Br | 217 ± 3 | +54 ± 3 |  |
| CC(C)=C(Br)[C-](C)/[O+]=C(\Cl)Br | 231 ± 3 | +189 ± 9 | [1,4] hydrogen shift |
| C=C=C(Br)C(=C)C.OC(Cl)Br | 272 ± 4 | +115 ± 3 |  |


C=C=NC(=O)Br.CNC(F)N=O

| product | barrier (kJ/mol) | reaction energy (kJ/mol) | kind |
|---|---|---|---|
| CN/C(F)=N/O/C(C)=N\C(=O)Br | 139 ± 4 | -258 ± 4 | addition |
| CN/C(F)=N\OC/C=N\C(=O)Br | 159 ± 4 | -184 ± 4 | addition |


C/[S+]=C(/C)OC(C)(C)C

| product | barrier (kJ/mol) | reaction energy (kJ/mol) | kind |
|---|---|---|---|
| CSC(C)[O+]1CC1(C)C | 330 ± 9 | +147 ± 3 |  |


FC1=C(CS)P1

| product | barrier (kJ/mol) | reaction energy (kJ/mol) | kind |
|---|---|---|---|
| C=C=C(F)PS | 194 ± 9 | -69 ± 2 |  |
| C=C1P=C1F.S | 215 ± 2 | +61 ± 2 | loss of hydrogen sulfide |
| FC1=PC/1=C\S.[H][H] | 236 ± 2 | +119 ± 2 | loss of hydrogen |
| FC(P)=C=CS | 238 ± 9 | -11 ± 2 |  |
| FPC#CCS | 256 ± 9 | -130 ± 2 |  |
| FC(=C=P)CS | 260 ± 9 | -38 ± 2 |  |
| F[C@H]1P[C@@]12CS2 | 269 ± 9 | -57 ± 2 |  |


CSN(C)C(=O)OCO

| product | barrier (kJ/mol) | reaction energy (kJ/mol) | kind |
|---|---|---|---|
| C=O.CSN(C)C(=O)O | 93 ± 3 | +73 ± 3 | loss of formaldehyde |
| C/N=C(\O)OCO.C=S | 256 ± 3 | +167 ± 3 |  |
| C=S.CNC(=O)OCO | 280 ± 3 | +59 ± 3 |  |


CN1CCC(N)C(=N)C1

| product | barrier (kJ/mol) | reaction energy (kJ/mol) | kind |
|---|---|---|---|
| CN1CCC(=N)C(N)C1 | 231 ± 3 | -5 ± 3 |  |
| CN1CC=NC(N)CC1 | 399 ± 10 | +45 ± 3 |  |
| CN(C)CCC(N)C#N | 431 ± 3 | +29 ± 3 |  |
| CCN(C)CC(=N)C=N | 451 ± 3 | +66 ± 3 |  |


C[C@H]1N[C@H](N)CC1=S

| product | barrier (kJ/mol) | reaction energy (kJ/mol) | kind |
|---|---|---|---|
| C=C([S-])C(C)NC=[NH2+] | 138 ± 2 | +72 ± 2 | ring opening |
| CC(N)C(=S)CC=N | 238 ± 2 | +49 ± 2 |  |
| CC1N=CCC1=S.N | 239 ± 2 | +41 ± 2 | loss of ammonia |
| C[C@H]1N[C@H](N)C=C1S | 267 ± 2 | +12 ± 2 | [1,3] hydrogen shift |
| C[C@H]1N2[C@H](N)C[C@@]12S | 279 ± 2 | +133 ± 2 |  |


C=CC1=C(C)N1.CC1NOC1=N

| product | barrier (kJ/mol) | reaction energy (kJ/mol) | kind |
|---|---|---|---|
| C=C[C@]1(N2OC(=N)[C@H]2C)N[C@@H]1C | 103 ± 9 | -236 ± 4 | addition |


C/C=C(/F)Cl.C=C=NOP

| product | barrier (kJ/mol) | reaction energy (kJ/mol) | kind |
|---|---|---|---|
| C=CC(F)(Cl)C/C=N/OP | 144 ± 3 | -172 ± 3 | addition |


CC[C@H]1S[C@@H](C)[C@@H]1C(C)C

| product | barrier (kJ/mol) | reaction energy (kJ/mol) | kind |
|---|---|---|---|
| C/C=C/[C@@H](C(C)C)[C@H](C)S | 252 ± 9 | +30 ± 3 |  |
| CC[C@H]1SCC[C@@H]1C(C)C | 344 ± 3 | -43 ± 3 |  |


C[C@]12CC[C@H](NC1)SC2

| product | barrier (kJ/mol) | reaction energy (kJ/mol) | kind |
|---|---|---|---|
| CC1(CS)CCC=NC1 | 174 ± 3 | +42 ± 3 |  |
| CC1(CS)CC=CNC1 | 184 ± 3 | +39 ± 3 |  |
| [CH2-][NH+]1C2CCC1(C)CS2 | 352 ± 9 | +270 ± 3 | [1,2] shift of a group |
| CC1(C=S)CC[CH-][NH2+]C1 | 368 ± 9 | +311 ± 3 |  |
| CCC1(C)CN=CSC1 | 441 ± 3 | +27 ± 3 |  |
| C=N[C@H]1CC[C@H](C)CS1 | 485 ± 3 | +55 ± 3 |  |


C=CC(C)(O)C(Cl)=C=O

| product | barrier (kJ/mol) | reaction energy (kJ/mol) | kind |
|---|---|---|---|
| C[C@]1(O)[C@H]2C[C@]1(Cl)C2=O | 158 ± 3 | +33 ± 3 |  |
| C=CC(C)=O.OC#CCl | 202 ± 3 | +180 ± 3 |  |
| C/C(O)=C/COC#CCl | 220 ± 3 | +151 ± 3 | [3,3] sigmatropic shift |
| C=CC(C)=O.O=C=CCl | 252 ± 3 | +47 ± 3 |  |
| C=CC(=C)C(Cl)=C=O.O | 277 ± 3 | +45 ± 3 | loss of water |
| C=C1[C@](C)(O)[C@@]1(Cl)C=O | 280 ± 3 | +52 ± 3 |  |
| C=CC1(C)OC(O)=C1Cl | 285 ± 3 | +43 ± 3 |  |
| C[C@H]1O[C@]1(C)C(Cl)=C=O | 294 ± 3 | +32 ± 3 |  |
| C#C.C/C(O)=C(/Cl)C=O | 296 ± 3 | +96 ± 3 | loss of acetylene |
| C#C.C/C(O)=C(\Cl)C=O | 312 ± 3 | +77 ± 3 | loss of acetylene |